Calculated reactions (electronic energies, gas phase; ±0.5 kcal/mol)

reactant: NC[C:1]1=NN=C[CH2:2]1
product: NC[CH:1]1N=NC=[CH:2]1
bonds: broken C2–H3; formed C1–H3
barrier: 31.7 kcal/mol

reactant: NCC1=NN=[CH:1][CH2:2]1
product: NCC1=[CH:2][CH2:1]N=N1
bonds: broken C2–H3; formed C1–H3
barrier: 32.3 kcal/mol

reactant: N[CH2:1]C1=[N:2]N=CC1
product: N/[CH:1]=C1\CC=N[NH:2]1
bonds: broken C1–H3; formed N2–H3
barrier: 70.6 kcal/mol

reactant: N[CH2:1]C1=NN=[CH:2]C1
product: N/[CH:1]=C1\C[CH2:2]N=N1
bonds: broken C1–H3; formed C2–H3
barrier: 79.8 kcal/mol

reactant: C([NH2:1])[C:2]1=NN=[CH:3]C1
product: C1[NH:1][C:2]12C[CH2:3]N=N2
bonds: broken N1–H4; formed N1–C2, C3–H4
barrier: 80.7 kcal/mol